Isomers, calculated energies in kJ/mol (electronic energies, gas phase; best shapes found; ±3 kJ/mol)

CC(=O)OOCC=N < CC(=O)NC1COO1 < CC(=O)/N=C/COO < C/C(O)=N\C1COO1
0, 7, 15, 58

C/C=C(\C)C(=S)CCl < C/C=C(C)/C(Cl)=C\S < C/C=C(C)/C(S)=C\Cl < CC1=C(S)[C@@H](Cl)[C@H]1C
0, 15, 21, 24

C=C/C(N)=C/C(O)C#N < N#C[C@@H](O)[C@H]1CC=C1N < N#CC(O)CCC=C=N < N#C[C@H]1O[C@@H]2C[C@H]1[C@H]2N
0, 27, 39, 51

C=C(C=N)CC(=O)NC < C=C(C=N)C/C(O)=N/C < C=NC(=O)CC(=C)CN < C=C1CNN(C)C(=O)C1 < CN1C(=O)CC2(C)CN12 < C=C1C=C(O)N(C)NC1 < C=C1CN2N(C)C2(O)C1 < C=C(CC=O)C/N=N/C
0, 77, 82, 83, 99, 151, 193, 194

CCN(CC)C(=O)NN < CCN(CC)/C(O)=N\N < CC[NH+](CC)/C([O-])=N/N < CCN(CC)C1(O)NN1 < CC[NH+](CC)C1([O-])NN1
0, 77, 105, 165, 227

BrC#CC1BOCC1 < BOC1(C#CBr)CC1 < Br[C@@]12[BH2-][C@]13CC[O+]=C23 < C=[O+][BH2-]C(=C)C#CBr < BrC#CC12[BH2-][O+]1CC2
0, 151, 238, 252, 276

C#CSC(=S)PO < C#CS/C(S)=P\O < O[PH]1=C[C]SC1=S
0, 19, 46

CC#C/C(=C/C(C)=C\C)CC < C=C/C(C)=C\C(C#CC)CC < CC=C=C(CC)C1C/C1=C/C
0, 17, 95

CCC(C)CCC(N)=O < C[C@]1(O)CC[C@@H](N)CC1 < CC[C@@]1(C)CC[C@H](N)O1 < CCC(C)(N)CCC=O < CCC(C)(CC)OC=N < CCC(C)(O)CCC=N < CC/C(C)=C/CC(N)O < CC/C(C)=C\CC(N)O
0, 31, 54, 89, 93, 101, 103, 106

CPC(=O)[C@@H](C)C[C@@H](C)O < C/P=C(\O)[C@@H](C)C[C@H](C)O < CP/C(O)=C(\C)CC(C)O
0, 23, 25